Loss of methylamine: 6 computed examples (gas phase, electronic energies; products apart; closed-shell steps only; ±0.6 kcal/mol)

reaction energy in kcal/mol
C=CC(N)(P)NC>>C=CC(N)=P.CN  6.6
NCC(O)(CO)PS>>CN.O=C(CO)PS  17.6
C/C=C1\C[C@@H](NC)S[C@@H]1S>>C/C=C1\C=CSC1S.CN  13.8
CN[C@@](C)(Cl)[C@H](C)CCl>>C/C(Cl)=C(/C)CCl.CN  23.5
CN[C@@](C)(Cl)[C@H](C)CCl>>C=C(Cl)C(C)CCl.CN  25.4
C=CC(N)(P)NC>>C=CC(=N)P.CN  11.2